Calculated reactions, lowest barriers found (electronic energies, gas phase; products apart; closed-shell steps only; machine-learned potential)

# N#CN(Br)CF
* C=NC#N.FBr, barrier 67.2 ± 2.0 kcal/mol   energy change 32.6 ± 0.4 kcal/mol
* C=NBr.N#CF, barrier 69.4 ± 0.4 kcal/mol   energy change 27.4 ± 0.4 kcal/mol
* Br.N#C/N=C\F, barrier 70.5 ± 0.4 kcal/mol   energy change -13.3 ± 0.5 kcal/mol
* F/C=N/C=N\Br, barrier 78.3 ± 0.4 kcal/mol   energy change -3.5 ± 0.4 kcal/mol
* F/C=N\C=N/Br, barrier 83.0 ± 0.4 kcal/mol   energy change -4.2 ± 0.4 kcal/mol

# C=CC(F)SC
* C/C=C\F.C=S, barrier 44.8 ± 0.4 kcal/mol   energy change 25.4 ± 0.4 kcal/mol
* C/C=C/F.C=S, barrier 45.5 ± 0.4 kcal/mol   energy change 26.1 ± 0.4 kcal/mol
* CSC/C=C/F, barrier 59.5 ± 2.0 kcal/mol   energy change 0.6 ± 0.4 kcal/mol
* CS[C@H]1C[C@@H]1F, barrier 62.3 ± 0.4 kcal/mol   energy change 8.7 ± 0.4 kcal/mol
* C=C=CSC.F, barrier 64.4 ± 0.4 kcal/mol   energy change 22.7 ± 0.4 kcal/mol
* FC1CCCS1, barrier 89.3 ± 0.4 kcal/mol   energy change -22.0 ± 0.4 kcal/mol
* C[C@H]1CS[C@H]1F, barrier 93.7 ± 0.4 kcal/mol   energy change -6.2 ± 0.4 kcal/mol

# CN[C@](C)(N)C1=CO[C@H]1S
* CNC(C)(N)/C(C=S)=C/O, barrier 36.5 ± 0.7 kcal/mol   energy change -27.4 ± 0.7 kcal/mol